Ring closure (ring of 4): 12 computed examples (electronic energies, gas phase; closed-shell steps only; ±0.02 eV)

(barrier; eV)
C=C(Cl)C(=C=N)CC>>CCC1=C(Cl)CC1=N  1.42
C#CC(=C=N)NC>>CNC1=C=CC1=N  2.20
CC/C(C)=C(Cl)\C(F)=N\C>>CCC1(C)C(Cl)=C(F)N1C  2.06
C=C/C(CO)=C(\O)CCl>>OCC1=CCC1(O)CCl  2.18
C=C=C(N=N)NC>>C=C1NN=C1NC  1.52
C=C1C=CP(C)S1>>CP1SC2=CC1C2  4.02
C/N=C/N=C\C#N>>CN1C=NC1C#N  1.51
CC=C=C=C(F)C(F)=S>>CC=C=C1SC(F)=C1F  1.26
C=C/C(NC)=C(/C)N>>CNC1=CCC1(C)N  2.11
N/C(Cl)=C1/CC1=O>>NC1(Cl)OC2=C1C2  3.10
C=N/C(CC)=C(/C)NC>>CCC1=NCC1(C)NC  2.09
NC(=C=O)C(=C=O)NCCl>>NC1=C(NCCl)C(=O)C1=O  0.40